Calculated reactions, lowest barriers found (gas phase, no zero-point energy; products apart)

CC[Si]1(C)NCC(N)=C1CS

| product | barrier (kcal/mol) | reaction energy (kcal/mol) |
|---|---|---|
| CC[Si@]1(C)NCC(=N)[C@@H]1CS | 40.6 ± 0.8 | 4.4 ± 0.8 |
| CC[Si@]1(C)NCC(=N)[C@H]1CS | 40.8 ± 0.8 | 4.6 ± 0.8 |
| C=[Si]1NCC(N)=C1CS.CC | 86.8 ± 0.8 | 49.9 ± 0.8 |
| C=N[Si](C)(CC)/C(=C/N)CS | 89.7 ± 0.8 | 21.6 ± 0.8 |
| C[Si]1(C)CC(CS)=C(N)CN1 | 103.8 ± 2.3 | 0.3 ± 0.8 |